Addition, calculated (gas phase, electronic energies; relative to separate molecules; closed-shell steps only; from a machine-learned potential)

(reaction energy; kJ/mol)
C=CC(=C)OC.N#CO>>C/C=C(/CN=C=O)OC  -153 ± 3
C1=CCC=C1.N#Cc1ccc(Cl)cc1>>N=C(c1ccc(Cl)cc1)C1C=CC=C1  -31 ± 4
N#CC(N)=O.NO>>N#CC(N)(O)NO  -15 ± 2
COC(=O)C#N.CS>>COC(=O)C(=N)SC  -77 ± 2
C#N.CCO>>CCOC=N  -62 ± 2
Cl.N#Cc1ccc(Cl)cc1>>N#CC1=CCC(Cl)(Cl)C=C1  77 ± 3
CN1CC=C1N.NO/C=N\S>>CN1C[C@@H](S/N=C\ON)[C@@H]1N  -113 ± 3
C=C(C)C#N.N>>CC(C)(N)C#N  -68 ± 2
N#Cc1ccco1.c1cc[nH]c1>>N#C[C@@]1([C@@H]2C=CN=C2)CC=CO1  49 ± 4
CN.COC(=O)C#N>>CNN=C=C(O)OC  207 ± 2